Calculated barriers (electronic energies, gas phase; closed-shell steps only)

reaction, barrier (kcal/mol)
C=CO[C@H](C)[C@@H](C)COCF>>C/C=C(\C)COCF.CC=O  48 ± 1
C=CO[C@H](C)[C@@H](C)COCF>>C=CC(C)COCF.CC=O  50 ± 1
C=CO[C@H](C)[C@@H](C)COCF>>C=CC(C)COCF.C=CO  65 ± 1
C=CO[C@H](C)[C@@H](C)COCF>>C/C=C(\C)COCF.C=CO  67 ± 1
C=CO[C@H](C)[C@@H](C)COCF>>C=COC(C)C(=C)C.OCF  72 ± 1
C=CO[C@H](C)[C@@H](C)COCF>>C=CO[C@H](C)[C@@H](C)CF.C=O  81 ± 1
C[Si@]12CC[C@H](CO1)NC2>>C=[NH+]C1CC[Si-](C)OC1  75 ± 2
C[Si@]12CC[C@H](CO1)NC2>>C[Si]1=CNC(CO)CC1  80 ± 1
C[Si@]12CC[C@H](CO1)NC2>>CCC1CO[Si](C)=CN1  94 ± 1
C[Si@]12CC[C@H](CO1)NC2>>CC[Si]1(C)CN=CCO1  100 ± 2
C[Si@]12CC[C@H](CO1)NC2>>C[Si@@]12CCC[C@@H](NC1)O2  105 ± 1
C[Si@]12CC[C@H](CO1)NC2>>C[Si@@]12CN[C@@H](CCO1)C2  108 ± 1